Computed reactant, transition state and product (gas phase, no zero-point energy; ±0.7 kcal/mol)

C/C=C(\C#N)C(N)(N)CC → C/C=C(\C#N)C(=N)CC.N (loss of ammonia)

23
reactant, positions in Å
C 1.3 -2.6 1.7
C 0.7 -1.3 1.4
C 0.6 -0.7 0.2
C 1.1 -1.4 -1.0
N 1.5 -2.0 -1.9
C -0.0 0.6 -0.1
N 1.0 1.4 -0.8
N -0.5 1.4 1.0
C -1.3 0.4 -1.1
C -1.8 1.7 -1.6
H 0.5 -3.3 2.1
H 2.1 -2.5 2.4
H 1.7 -3.1 0.8
H 0.3 -0.7 2.2
H 0.6 2.4 -1.0
H 1.8 1.5 -0.3
H 0.2 1.5 1.7
H -1.2 0.8 1.5
H -0.9 -0.2 -1.9
H -2.0 -0.1 -0.5
H -2.7 1.5 -2.2
H -2.1 2.4 -0.8
H -1.1 2.2 -2.3

23
transition state, 59.1 kcal/mol above the reactant
C 1.2 -2.6 1.7
C 0.6 -1.3 1.2
C 0.7 -0.7 0.0
C 1.6 -1.3 -0.9
N 2.2 -1.9 -1.7
C 0.1 0.6 -0.4
N 0.8 1.5 -1.2
N -0.1 1.6 0.8
C -1.3 0.3 -0.9
C -2.0 1.6 -1.4
H 0.4 -3.3 1.9
H 1.7 -2.4 2.6
H 1.8 -3.0 0.9
H -0.1 -0.8 1.9
H 0.4 2.2 0.0
H 1.8 1.2 -1.2
H 0.6 1.3 1.6
H -1.0 1.8 1.2
H -1.2 -0.4 -1.8
H -1.9 -0.2 -0.2
H -3.0 1.3 -1.9
H -2.3 2.3 -0.6
H -1.4 2.1 -2.2

23
product, 4.8 kcal/mol relative to the reactant
C 0.7 -3.2 1.0
C 0.1 -2.0 0.4
C 0.8 -1.0 -0.3
C 2.2 -1.1 -0.5
N 3.3 -1.2 -0.7
C 0.1 0.2 -0.8
N 0.8 1.1 -1.4
N 0.1 2.4 1.7
C -1.3 0.4 -0.7
C -1.9 1.7 -1.3
H 0.1 -4.1 0.6
H 0.6 -3.2 2.0
H 1.7 -3.3 0.7
H -1.0 -1.8 0.5
H 0.5 2.5 0.7
H 1.8 0.9 -1.5
H 1.0 2.3 2.3
H -0.4 3.2 1.9
H -1.9 -0.5 -1.1
H -1.5 0.4 0.4
H -3.0 1.7 -1.1
H -1.4 2.6 -0.9
H -1.7 1.7 -2.4

Bond lengths, start to saddle to product (Å; atoms in order): C6-N8 1.46, 1.60, 3.28; N7-H15 1.01, 1.53, 2.56; N8-H15 2.53, 1.17, 1.01


CO[C@]1(O)CN[C@@](C)(Br)C1 → Br.COC1(O)C=C(C)NC1 (loss of hydrogen bromide)

22
reactant, positions in Å
C -0.2 -1.0 2.9
O 0.3 -1.2 1.6
C 0.2 -0.0 0.8
O 0.8 1.0 1.6
C -1.2 0.4 0.4
N -1.2 0.2 -1.0
C 0.1 0.3 -1.5
C 0.3 -0.0 -3.0
Br 0.6 2.4 -1.5
C 0.9 -0.3 -0.5
H -0.2 -2.0 3.4
H 0.4 -0.4 3.5
H -1.2 -0.6 2.9
H 0.9 1.8 1.0
H -1.4 1.4 0.7
H -2.0 -0.3 0.9
H -1.9 0.6 -1.6
H -0.4 0.5 -3.6
H 1.3 0.2 -3.3
H 0.1 -1.1 -3.1
H 0.9 -1.4 -0.6
H 2.0 0.0 -0.5

22
transition state, 22.1 kcal/mol above the reactant
C -0.3 -1.4 2.7
O 0.3 -1.2 1.4
C 0.3 0.1 0.8
O 0.9 1.0 1.7
C -1.1 0.6 0.5
N -1.3 0.2 -0.9
C -0.2 -0.1 -1.4
C -0.1 -0.4 -2.9
Br 1.6 2.9 -1.4
C 0.9 -0.0 -0.5
H -0.1 -2.4 3.0
H 0.1 -0.6 3.4
H -1.4 -1.3 2.6
H 1.8 0.9 1.6
H -1.1 1.7 0.6
H -1.9 0.2 1.2
H -2.1 0.5 -1.4
H -1.0 -0.2 -3.4
H 0.7 0.2 -3.3
H 0.2 -1.4 -3.1
H 1.8 -0.6 -0.7
H 1.2 1.4 -0.9

22
product, 17.2 kcal/mol relative to the reactant
C -0.2 -1.3 2.8
O 0.4 -1.3 1.5
C 0.3 -0.0 0.8
O 0.9 1.0 1.6
C -1.2 0.4 0.5
N -1.3 0.0 -0.9
C -0.1 -0.2 -1.5
C 0.0 -0.3 -2.9
Br 0.5 3.3 -1.6
C 0.9 -0.2 -0.5
H 0.1 -2.3 3.2
H 0.2 -0.5 3.4
H -1.3 -1.2 2.8
H 1.8 0.7 1.7
H -1.2 1.5 0.6
H -1.9 -0.1 1.1
H -1.9 0.6 -1.4
H -0.2 0.6 -3.4
H 1.1 -0.6 -3.2
H -0.6 -1.1 -3.3
H 1.9 -0.5 -0.7
H 0.8 2.0 -1.1

Bond lengths, start to saddle to product (Å; atoms in order): C7-Br9 2.15, 3.48, 3.54; C10-H22 1.08, 1.47, 2.31; Br9-H22 2.91, 1.64, 1.43